Lowest calculated barriers found (electronic energies, gas phase; relative to separate molecules; closed-shell steps only; ±0.8 kcal/mol)

From COC1(S)CN1.FC1CBCO1

| product | barrier (kcal/mol) | reaction energy (kcal/mol) |
|---|---|---|
| C/[NH+]=C(\OC)S[BH-]1COC(F)C1 | 55.4 | -56.6 |